Computed reactions, easiest found (electronic energies, gas phase; relative to the pair in contact; products in contact; closed-shell steps only)

Reactions of C=S(=O)([O-])OCC=O.OO

| product | barrier (kcal/mol) | reaction energy (kcal/mol) |
|---|---|---|
| C=O.O.O=CCOS(=O)[O-] | 24.6 ± 0.7 | -74.2 ± 0.7 |
| C=S([O-])(O)(OO)OCC=O | 51.4 ± 0.7 | 45.2 ± 0.7 |
| C=S(=O)([O-])OC.O=COO | 59.2 ± 0.7 | -8.0 ± 0.7 |

* * *

Reactions of C=C/C=C/C#CC.[CH2-]C#N

| product | barrier (kcal/mol) | reaction energy (kcal/mol) |
|---|---|---|
| C=CC=C=C=[C-]C.CC#N | 13.7 ± 0.7 | 6.9 ± 0.7 |
| C=C=[C-]/C=C/C=C.CC#N | 15.2 ± 0.7 | -8.4 ± 0.7 |
| C=C/C=C/C(=[C-]/C)CC#N | 19.0 ± 0.7 | -10.9 ± 0.7 |
| CC#N.[CH-]=C/C=C/C#CC | 21.5 ± 0.7 | 17.4 ± 0.7 |

* * *

Reactions of C=C(C)CC(C)=O.[OH-]

| product | barrier (kcal/mol) | reaction energy (kcal/mol) |
|---|---|---|
| C=C(C)/C=C(\C)[O-].O | 2.5 ± 0.3 | -22.1 ± 0.3 |
| C=C([CH2-])CC(C)=O.O | 9.1 ± 0.3 | 4.1 ± 0.3 |
| O.[CH-]=C(C)CC(C)=O | 17.5 ± 0.3 | 16.2 ± 0.3 |

* * *

Reactions of C=C/C=C/CC=C.[Br-]

| product | barrier (kcal/mol) | reaction energy (kcal/mol) |
|---|---|---|
| C=CBr.C=C[CH-]C=C | 73.6 ± 0.7 | 55.4 ± 0.7 |

* * *

Reactions of C=C/C=C/c1ccc(OC)cc1.[NH4+]

| product | barrier (kcal/mol) | reaction energy (kcal/mol) |
|---|---|---|
| C/C=C\C=C1C=CC(=[O+]C)C=C1.N | 12.2 ± 1.0 | -5.5 ± 0.9 |

* * *

Reactions of C=C(C)CC(C)=O.C[O-]

| product | barrier (kcal/mol) | reaction energy (kcal/mol) |
|---|---|---|
| C=C(C)CC(=C)[O-].CO | 3.9 ± 0.4 | -7.7 ± 0.4 |
| C=C([CH2-])CC(C)=O.CO | 11.4 ± 0.4 | 9.2 ± 0.4 |

* * *

Reactions of C=C/C=C/OC.[OH-]

| product | barrier (kcal/mol) | reaction energy (kcal/mol) |
|---|---|---|
| C=C/C=[C-]/OC.O | 6.6 ± 0.3 | 3.7 ± 0.3 |
| C=[C-]/C=C/OC.O | 16.9 ± 0.3 | 16.0 ± 0.3 |

* * *

Reactions of C=C/C=C/C#CC.C=C[O-]

| product | barrier (kcal/mol) | reaction energy (kcal/mol) |
|---|---|---|
| C[C-]=C=C/C=C\CCC=O | 11.7 ± 0.4 | -7.3 ± 0.4 |
| C=C/C=C/C(=[C-]/C)OC=C | 19.3 ± 0.4 | 13.2 ± 0.4 |
| C=C/C=C\OC=C.[C-]#CC | 80.8 ± 0.4 | 33.7 ± 0.5 |

* * *

Reactions of C/C=C\CO.O=[N+]=O

| product | barrier (kcal/mol) | reaction energy (kcal/mol) |
|---|---|---|
| O=[N+]([O-])O.[CH2+]/C=C\C | 8.2 ± 0.6 | 0.5 ± 0.6 |
| C/C=C\C[OH+][O-].N#[O+] | 31.9 ± 0.6 | 26.0 ± 0.6 |
| C/C=C\CO[N+](=O)O | 34.7 ± 0.6 | -2.3 ± 0.6 |

* * *

Reactions of C=C/C=C\N.[OH-]

| product | barrier (kcal/mol) | reaction energy (kcal/mol) |
|---|---|---|
| O.[CH-]=C/C=C\N | 8.7 ± 0.4 | 7.3 ± 0.4 |
| C=C/[C-]=C\N.O | 8.8 ± 0.4 | 5.3 ± 0.4 |

* * *

Reactions of C=C/C=C/OC.[NH4+]

| product | barrier (kcal/mol) | reaction energy (kcal/mol) |
|---|---|---|
| C/C=C/C=[O+]\C.N | 8.7 ± 0.5 | 1.2 ± 0.5 |
| C/C=C\C=[O+]\C.N | 13.9 ± 0.5 | 3.2 ± 0.5 |

* * *

Reactions of C=C/C=C/C(C)C.[OH-]

| product | barrier (kcal/mol) | reaction energy (kcal/mol) |
|---|---|---|
| [CH2-]/C=C\C(O)C(C)C | 7.9 ± 0.3 | -5.2 ± 0.3 |